Calculated reaction energies (gas phase, electronic energies; reactants and products apart; closed-shell steps only)

Start: C/C=N/C(O)=C(\F)Br
- C[C@@H]1N=C(O)[C@@]1(F)Br: energy change -6.8 ± 0.6 kcal/mol  (ring closure (ring of 4))
- C/C=N/C(=O)C(F)Br: energy change -15.8 ± 0.6 kcal/mol  ([1,3] hydrogen shift)

---

Start: C=C(P)C(F)=S.C=C=C1NC1=O
- C=C1CC(P)=C(F)SC12NC2=O: energy change -56.7 ± 0.8 kcal/mol  ([4+2] cycloaddition)
- C=C(/[S+]=C(/F)C(=C)P)C1=C([O-])N1: energy change 8.2 ± 2.2 kcal/mol  (addition)
- C=C(C1=NC1=O)C(C)(P)C(F)=S: energy change -46.5 ± 0.8 kcal/mol  (addition)
- C=C(S/C(F)=C(\C)P)C1=NC1=O: energy change -40.2 ± 0.8 kcal/mol  (addition)

---

Start: C=CC(=O)C(C)Cl
- C=CC(=O)C=C.Cl: energy change 18.6 ± 0.5 kcal/mol  (loss of hydrogen chloride)
- C=C/C(O)=C(/C)Cl: energy change 8.1 ± 0.5 kcal/mol  ([1,3] hydrogen shift)
- C=CCl.CC=C=O: energy change 30.4 ± 0.5 kcal/mol
- C=C/C(O)=C(\C)Cl: energy change 4.8 ± 0.5 kcal/mol  ([1,3] hydrogen shift)
- C=C=C(O)C(C)Cl: energy change 24.8 ± 0.5 kcal/mol  ([1,3] hydrogen shift)
- C=CC(=O)CCCl: energy change 0.4 ± 0.5 kcal/mol
- C[C@@H]1C(=O)[C@H]1CCl: energy change 23.2 ± 0.5 kcal/mol